[R]CC(=O)CO: calculated barriers for 19 substituents R (gas phase, no zero-point energy; products apart; closed-shell steps only; lowest routes found)

R = methoxymethyl: COCCC(=O)CO → C=O.CCOC.[C-]#[O+]

| R | barrier (kcal/mol) | reaction energy (kcal/mol) |
|---|---|---|
| cyano | 68.7 ± 0.5 | 20.7 ± 0.5 |
| bromo | 71.9 ± 0.4 | 23.0 ± 0.5 |
| formyl | 71.9 ± 0.3 | 23.2 ± 0.3 |
| 4-chlorophenyl | 72.1 ± 0.8 | 25.2 ± 0.8 |
| mercapto | 72.5 ± 0.5 | 25.3 ± 0.4 |
| chloro | 72.9 ± 0.5 | 23.4 ± 0.4 |
| 4-aminophenyl | 73.1 ± 0.8 | 26.2 ± 0.8 |
| difluoromethyl | 73.4 ± 0.6 | 22.9 ± 0.6 |
| trifluoromethoxy | 73.8 ± 0.7 | 23.3 ± 0.7 |
| chloromethyl | 74.0 ± 0.5 | 25.0 ± 0.5 |
| H | 74.1 ± 0.3 | 24.0 ± 0.2 |
| isopropyl | 76.0 ± 0.4 | 26.3 ± 0.3 |
| ethyl | 76.2 ± 0.3 | 26.4 ± 0.3 |
| methoxy | 76.3 ± 0.4 | 26.4 ± 0.3 |
| methoxymethyl | 76.3 ± 0.4 | 26.4 ± 0.3 |
| cyanomethyl | 76.5 ± 0.6 | 24.9 ± 0.6 |
| dimethylphosphino | 77.2 ± 0.6 | 26.6 ± 0.6 |
| aminomethyl | 77.8 ± 0.5 | 27.5 ± 0.5 |
| 2-oxopropyl | 78.4 ± 0.4 | 28.0 ± 0.4 |